Substituent effects on [R]C1CN1 with phosphine, calculated (electronic energies, gas phase; relative to separate molecules; closed-shell steps only; lowest routes found; from a machine-learned potential)

R = allyl: C=CCC1CN1.P → C=CCC(C)NP

| R | barrier (kJ/mol) | reaction energy (kJ/mol) |
|---|---|---|
| ethyl | 274 ± 9 | -163 ± 2 |
| allyl | 275 ± 9 | -165 ± 2 |
| cyclobutyl | 277 ± 9 | -160 ± 2 |
| dimethylamino | 277 ± 9 | -159 ± 2 |
| isopropyl | 279 ± 9 | -156 ± 2 |
| hydroxymethyl | 280 ± 9 | -166 ± 2 |